Lowest calculated barriers found (gas phase, no zero-point energy; relative to separate molecules; products apart, ions in contact; closed-shell steps only; machine-learned potential)

Start: C=C=C1CCN(N)C1(C)O

| product | reaction energy (kcal/mol) | barrier (kcal/mol) | kind |
|---|---|---|---|
| C=C=C(CCNN)C(C)=O | 4.5 ± 0.7 | 40.9 ± 0.7 |  |
| C=C=CCCN(N)C(C)=O | -5.6 ± 0.7 | 66.9 ± 0.7 |  |
| C.C=C=C1CCN(N)C1=O | -5.3 ± 0.7 | 97.8 ± 0.7 | loss of methane |

* * *

Start: C[C@@]1(N)[C@H]2SC[C@]21Cl

| product | reaction energy (kcal/mol) | barrier (kcal/mol) | kind |
|---|---|---|---|
| CC(=N)C1=CSC1.Cl | -3.4 ± 0.6 | 22.6 ± 0.6 | loss of hydrogen chloride |
| CC(=N)[C@H]1SC[C@@H]1Cl | -20.5 ± 0.6 | 44.2 ± 0.6 |  |
| CC(=N)C1(Cl)CSC1 | -17.3 ± 0.6 | 69.3 ± 0.6 |  |

* * *

Start: CC/C(=C(\C)NC)N(C)N

| product | reaction energy (kcal/mol) | barrier (kcal/mol) | kind |
|---|---|---|---|
| CCC(=N/C)/C(C)=N/C.N | -15.0 ± 0.7 | 39.9 ± 0.7 | loss of ammonia |
| C.CCC(=C=NC)N(C)N | 25.3 ± 0.7 | 104.5 ± 2.1 | loss of methane |

* * *

Start: C=C(CCCF)C(C)CN

| product | reaction energy (kcal/mol) | barrier (kcal/mol) | kind |
|---|---|---|---|
| C/C=C(\C)CCCF.C=N | 20.7 ± 0.7 | 49.5 ± 0.7 |  |
| C=C(C)C(C)CN.C=CF | 22.5 ± 0.7 | 62.0 ± 0.7 |  |
| C=CCC(=C)C(C)CN.F | 12.2 ± 0.7 | 63.3 ± 0.7 | loss of hydrogen fluoride |
| C=C(C)C(=C)CCCF.N | 9.2 ± 0.7 | 66.9 ± 0.7 | loss of ammonia |
| C[C@@H](CN)[C@H]1C[C@@H](CF)C1 | 2.8 ± 0.7 | 82.9 ± 2.1 |  |
| C=C(CC)CCCF.C=N | 21.3 ± 0.7 | 101.8 ± 0.7 |  |

* * *

Start: C/C(CO)=C(/F)SCO

| product | reaction energy (kcal/mol) | barrier (kcal/mol) | kind |
|---|---|---|---|
| C=O.CC(CO)C(F)=S | 10.8 ± 0.6 | 33.2 ± 0.7 | loss of formaldehyde |
| CC(CO)(CO)C(F)=S | -8.2 ± 0.6 | 48.1 ± 0.6 | [1,3] shift of a group |
| C/C(CO)=C(/F)S.C=O | 20.3 ± 0.6 | 52.3 ± 0.7 | loss of formaldehyde |
| C[C@@]1([C@H](F)SCO)CO1 | 8.8 ± 0.6 | 74.8 ± 0.6 |  |

* * *

Start: CC1=C(C)[C@@H](N)[C@H](C)CO1

| product | reaction energy (kcal/mol) | barrier (kcal/mol) | kind |
|---|---|---|---|
| C=C(C)[C@H](N)[C@@H](C)C(C)=O | 3.6 ± 0.7 | 72.5 ± 0.7 |  |
| C=C=C(C)[C@@H](N)[C@H](C)CO | 31.6 ± 0.7 | 82.9 ± 0.7 |  |
| C[C@@H]1CO[C@H](C)[C@@]2(C)N[C@@H]12 | 15.0 ± 0.7 | 86.8 ± 0.7 |  |
| CCCO/C(C)=C(/C)C=N | 16.3 ± 0.7 | 104.1 ± 0.7 |  |
| C/C=C(\C)OCC(C)C=N | 18.9 ± 0.7 | 104.6 ± 0.7 |  |

* * *

Start: COC(C#N)(CO)N=C=S

| product | reaction energy (kcal/mol) | barrier (kcal/mol) | kind |
|---|---|---|---|
| COC1(C#N)COC(S)=N1 | -3.5 ± 0.7 | 44.5 ± 0.7 |  |
| C=O.N#C/C(CO)=N\C=S | 29.2 ± 0.7 | 57.7 ± 0.7 | loss of formaldehyde |
| C=O.N#C/C(CO)=N/C=S | 30.3 ± 0.7 | 60.5 ± 0.7 | loss of formaldehyde |
| C=O.N=C=C(CO)N=C=S | 36.2 ± 0.7 | 66.5 ± 0.7 | loss of formaldehyde |
| C=O.CO/C(C#N)=N/C=S | 30.5 ± 0.7 | 69.7 ± 0.7 | loss of formaldehyde |
| COC1(C#N)COC(=S)N1 | -9.9 ± 0.7 | 77.4 ± 0.7 |  |
| COC1(N=C=S)COC1=N | 9.5 ± 0.7 | 82.6 ± 0.7 |  |

* * *

Start: CN(S)C#N.O=c1occ(O)o1

| product | reaction energy (kcal/mol) | barrier (kcal/mol) | kind |
|---|---|---|---|
| CN(C#N)SC1(O)OC=C(O)O1 | -0.5 ± 0.8 | 29.5 ± 0.8 | addition |
| CN(S)C#N.O=C1COC(=O)O1 | -23.6 ± 0.8 | 32.8 ± 0.9 | hydrogen shift, carried by another molecule |
| CN(C#N)SC(=O)OC=C(O)O | -12.8 ± 0.8 | 42.3 ± 0.8 |  |
| N#CN(S)Cc1coc(=O)o1.O | -11.1 ± 0.8 | 97.0 ± 0.8 |  |

* * *

Start: C=CC(C)(C(C)C)C(C)(C)S

| product | reaction energy (kcal/mol) | barrier (kcal/mol) | kind |
|---|---|---|---|
| C/C=C(/C)C(C)C.C=C(C)S | 14.6 ± 0.8 | 62.3 ± 0.8 |  |
| C=CC(C)C(C)C.CC(C)=S | 10.4 ± 0.8 | 69.1 ± 0.8 |  |
| C[C@@H]1C(C)(C)[C@@]1(C)C(C)(C)S | 2.4 ± 0.8 | 77.1 ± 2.2 |  |
| C=C=C(C)C(C)(C)S.CCC | 23.1 ± 0.8 | 124.6 ± 0.8 |  |

* * *

Start: FCC1(CCl)CCC1

| product | reaction energy (kcal/mol) | barrier (kcal/mol) | kind |
|---|---|---|---|
| FCC1(Cl)CCCC1 | -21.0 ± 0.6 | 58.1 ± 0.6 |  |
| FC1(CCl)CCCC1 | -23.0 ± 0.6 | 73.0 ± 0.6 |  |
| C=C(CCl)CCCF | -2.1 ± 0.6 | 82.9 ± 0.6 |  |
| C=C(CF)CCCCl | -2.8 ± 0.6 | 83.9 ± 2.1 |  |
| CF.ClCC1=CCC1 | 30.4 ± 0.6 | 94.1 ± 2.1 | loss of fluoromethane |

* * *

Start: CC1CN=NS1.CSN=C(C)C

| product | reaction energy (kcal/mol) | barrier (kcal/mol) | kind |
|---|---|---|---|
| C=C(C)/N=[S+]/C.CC1CN[N-]S1 | 42.5 ± 2.2 | 43.3 ± 0.9 | hydrogen transfer between molecules |

* * *

Start: C[C@@]1(F)NCCO[C@@]1(N)O

| product | reaction energy (kcal/mol) | barrier (kcal/mol) | kind |
|---|---|---|---|
| CC(F)(NCCO)C(N)=O | -5.7 ± 0.7 | 38.9 ± 0.7 |  |
| CC1=NCCOC1(N)O.F | 14.4 ± 0.7 | 39.2 ± 0.7 | loss of hydrogen fluoride |
| CC1(F)NCCOC1=O.N | 6.8 ± 0.7 | 43.4 ± 0.7 | loss of ammonia |
| CC(F)(NCCO)C(=N)O | 7.8 ± 0.7 | 56.9 ± 0.7 |  |
| CC1(F)NCCOC1=N.O | 14.7 ± 0.7 | 57.7 ± 0.7 | loss of water |